Lowest calculated barriers found (electronic energies, gas phase; relative to the pair in contact; products in contact; machine-learned potential)

From N#C/C=C/Oc1ccccc1.[C-]#N
* N#C[CH-]C(C#N)Oc1ccccc1, Ea = 39 ± 4 kJ/mol, ΔE -43 ± 4 kJ/mol
* N#C/C=C/C#N.[O-]c1ccccc1, Ea = 40 ± 4 kJ/mol, ΔE -61 ± 4 kJ/mol

* * *

From N#C/C=C/N.[C-]#N
* C#N.N#C[CH-]C=N, Ea = 23 ± 2 kJ/mol, ΔE +19 ± 2 kJ/mol
* N#C[CH-]C(N)C#N, Ea = 115 ± 2 kJ/mol, ΔE +60 ± 2 kJ/mol
* N#C/N=[C-]\C=C\N, Ea = 276 ± 2 kJ/mol, ΔE +230 ± 2 kJ/mol

* * *

From CC(C)/C=C/C#N.[CH2-]C#N
* CC(C)C([CH-]C#N)CC#N, Ea = 14 ± 3 kJ/mol, ΔE -67 ± 3 kJ/mol
* C[C@H]([CH-]C#N)[C@H](C)CC#N, Ea = 230 ± 3 kJ/mol, ΔE -70 ± 3 kJ/mol

* * *

From C=C[O-].N#C/C=C\F
* C=CO.N#C/[C-]=C\F, Ea = 29 ± 2 kJ/mol, ΔE +25 ± 2 kJ/mol
* CC=O.N#C/C=[C-]\F, Ea = 95 ± 2 kJ/mol, ΔE +55 ± 2 kJ/mol
* N#CC([CH-]F)CC=O, Ea = 111 ± 2 kJ/mol, ΔE +72 ± 2 kJ/mol
* C=CO/C=C/C#N.[F-], Ea = 193 ± 2 kJ/mol, ΔE +28 ± 2 kJ/mol

* * *

From N#C/C=C/C1CO1.[Cl-]
* N#C/C=C/C([O-])CCl, Ea = 64 ± 2 kJ/mol, ΔE +29 ± 2 kJ/mol
* N#C/C=C/C(Cl)C[O-], Ea = 81 ± 2 kJ/mol, ΔE +60 ± 2 kJ/mol
* N#CC(Cl)/C=C/C[O-], Ea = 145 ± 2 kJ/mol, ΔE +135 ± 2 kJ/mol
* Cl.N#CC=C=CC[O-], Ea = 196 ± 2 kJ/mol, ΔE +188 ± 2 kJ/mol

* * *

From C=[N+]([O-])[O-].O=CCCCl
* C=CC=O.C=[N+]([O-])O.[Cl-], Ea = 64 ± 3 kJ/mol, ΔE +19 ± 3 kJ/mol
* O=CCCC[N+](=O)[O-].[Cl-], Ea = 76 ± 3 kJ/mol, ΔE -152 ± 3 kJ/mol
* C=CC=O.C[N+](=O)[O-].[Cl-], Ea = 77 ± 3 kJ/mol, ΔE -61 ± 3 kJ/mol
* C=[N+]([O-])OCCC=O.[Cl-], Ea = 80 ± 3 kJ/mol, ΔE -35 ± 3 kJ/mol
* C=C.C=[N+]([O-])OC=O.[Cl-], Ea = 178 ± 3 kJ/mol, ΔE +12 ± 3 kJ/mol

* * *

From N#C/C=C\C1CC1.[Cl-]
* N#C[CH-]/C=C/CCCl, Ea = 122 ± 2 kJ/mol, ΔE +80 ± 2 kJ/mol
* N#C[C@H]1[CH-][C@H](Cl)CC1, Ea = 273 ± 2 kJ/mol, ΔE +178 ± 2 kJ/mol
* [CH2-]C(/C=C\C#N)CCl, Ea = 319 ± 9 kJ/mol, ΔE +230 ± 2 kJ/mol

* * *

From CC#[O+].N#C/C=C/F
* CC1=[O+][C@H](F)[C@H]1C#N, Ea = 190 ± 2 kJ/mol, ΔE +85 ± 2 kJ/mol
* CC(=[OH+])N=C=C=CF, Ea = 201 ± 2 kJ/mol, ΔE +108 ± 2 kJ/mol
* C=C=[O+]C(F)CC#N, Ea = 238 ± 2 kJ/mol, ΔE +156 ± 3 kJ/mol

* * *

From CC/C=C\C#N.[CH2-]C#N
* CCC([CH-]C#N)CC#N, Ea = 15 ± 3 kJ/mol, ΔE -74 ± 3 kJ/mol
* C#C[N-]C(CC)CC#N, Ea = 176 ± 3 kJ/mol, ΔE +58 ± 3 kJ/mol

* * *

From CP(C)/C=C/C#N.[Cl-]
* C/P=C/[CH-]C#N.CCl, Ea = 195 ± 2 kJ/mol, ΔE +147 ± 2 kJ/mol
* CP(Cl)/C=C/C#N.[CH3-], Ea = 299 ± 9 kJ/mol, ΔE +282 ± 9 kJ/mol
* C#CP(C)C.C#N.[Cl-], Ea = 341 ± 2 kJ/mol, ΔE +116 ± 2 kJ/mol

* * *

From N#C/C=C/c1ccco1.[C-]#N
* N#C[CH-]C(C#N)c1ccco1, Ea = 32 ± 3 kJ/mol, ΔE -27 ± 3 kJ/mol

* * *

From CC(=O)O/C=C/C#N.CC(=O)[O-]
* CC(=O)OC([CH-]C#N)OC(C)=O, Ea = 49 ± 4 kJ/mol, ΔE +35 ± 4 kJ/mol